[1,3] hydrogen shift, calculated (electronic energies, gas phase; closed-shell steps only)

(barrier, reaction energy; kcal/mol)
CS/C=C/C(C)=O>>C=C(O)/C=C/SC  66.7 ± 0.5  11.2 ± 0.5
CC(=O)NCC(N)(O)C#N>>C/C(O)=N\CC(N)(O)C#N  51.8 ± 0.7  12.3 ± 0.7
CN(C)/C=C/C(=O)C[SiH3]>>CN(C)/C=C/C(O)=C/[SiH3]  56.4 ± 0.6  10.7 ± 0.6
C=C1CC(C)=C(O)C1>>CC1=CC(C)=C(O)C1  102.9 ± 2.0  -4.0 ± 0.3
C=C=C=C(N)OC>>C=C=CC(=N)OC  47.2 ± 0.5  -17.9 ± 0.5
C/C=C(\OC)OC(C)=S>>C=C(S)O/C(=C/C)OC  61.7 ± 0.6  12.9 ± 0.6
CC(/C=N/N=S)CF>>C/C(=C/NN=S)CF  65.0 ± 0.6  -6.4 ± 0.6
C=C(C)C(C=N)CC>>C=C(C)/C(=C/N)CC  68.8 ± 0.6  -3.0 ± 0.6
C/N=C(/O)C(N)(N)CF>>CNC(=O)C(N)(N)CF  31.4 ± 0.6  -22.0 ± 0.6
N#C[C@@](O)(C[C@H]1CO1)C(N)=O>>N#C[C@@](O)(C[C@H]1CO1)C(=N)O  52.1 ± 0.8  15.6 ± 0.8
NC1COCC(=S)CN1>>NC1COCC(S)=CN1  58.0 ± 0.7  -1.9 ± 0.6
CC(=O)/C=C/C(F)(F)F>>C=C(O)/C=C/C(F)(F)F  68.6 ± 0.6  7.6 ± 0.6
C/C=C/NCCCC>>CC/C=N/CCCC  65.1 ± 0.6  -4.2 ± 0.6
C=CC(=O)CC>>C=C/C(O)=C/C  72.0 ± 0.2  8.5 ± 0.2
CP(C)/C=C/C(=O)CCl>>CP(C)/C=C/C(O)=C\Cl  63.4 ± 0.6  9.0 ± 0.6
C=CC(=O)CC(F)(F)F>>C=C/C(O)=C\C(F)(F)F  63.1 ± 0.6  8.8 ± 0.6
O=C=C1C[SiH2]NP1>>O=CC1=PN[SiH2]C1  34.2 ± 0.5  -10.5 ± 0.5
CC(=S)C1C=C1CO>>C/C(S)=C1C=C\1CO  65.8 ± 0.6  6.6 ± 0.6
CS/C=C\C(=O)CCl>>C/[S+]=C/C/C([O-])=C/Cl  74.3 ± 0.6  56.7 ± 2.1
O=C1C[C@@H]2SC[C@H]12>>OC1=C2CSC2C1  86.2 ± 0.5  31.2 ± 0.5
CO/C=C/C(=O)CO>>COC=C=C(O)CO  73.3 ± 0.3  30.6 ± 0.3
CC1O/C(=C/Br)C(F)=C=C1S>>CC1O/C(=C/Br)C(F)=CC1=S  22.8 ± 0.8  -43.8 ± 0.8
C=C(N)C(=C)/C(C)=C(\N)O>>C=C(N)C(=C)/C(C)=C(\[NH3+])[O-]  33.5 ± 0.7  14.9 ± 0.7
C/C=C/C(=O)C[Si](C)(C)C>>C/C=C/C(O)=C/[Si](C)(C)C  60.5 ± 0.7  9.6 ± 0.7
C=CC(=O)CC(F)(F)F>>C=C=C(O)CC(F)(F)F  73.1 ± 0.6  23.8 ± 0.6